Loss of hydrogen sulfide, calculated (electronic energies, gas phase; products apart; closed-shell steps only; from a machine-learned potential)

(barrier, reaction energy; kcal/mol)
- CSC[C@H](CS)[C@@H](C)O → C=C(CSC)C(C)O.S: 74 ± 1, 19 ± 1
- CC(O)(S)Cl → CC(=O)Cl.S: 47 ± 1, 2 ± 1
- CCC/C(CC)=C(\N)CS → C=C(N)/C(=C\C)CCC.S: 56 ± 1, 19 ± 1
- CC(C)C(N)S → CC(C)C=N.S: 41 ± 1, 16 ± 1
- CC(=O)C1=C[C@H](S)[C@H]1Cl → CC(=O)C1=C(Cl)C=C1.S: 72 ± 2, 52 ± 1
- C[C@H]1CC=C(CS)[C@]1(C)CCl → C=C1C=C[C@H](C)[C@@]1(C)CCl.S: 68 ± 1, 16 ± 1